Calculated reactions (gas phase, electronic energies; products apart; closed-shell steps only; from a machine-learned potential)

COCCO[NH:1][CH2:2][F:3]>>COCCO[N:1]=[CH2:2].[FH:3]
broken N1–H4, C2–F3; formed F3–H4
barrier 2.18 ± 0.02 eV   ΔE +0.23 ± 0.02 eV

COCC[O:1][NH:2][CH2:3]F>>COCC[OH:1].F[CH:3]=[NH:2]
broken O1–N2, C3–H4; formed O1–H4
barrier 2.74 ± 0.09 eV   ΔE -1.14 ± 0.02 eV

C#C[CH:2]1C[NH+:1]1C(C)=[O:3]>>C#C[CH:2]1C[NH+:1]=C(C)[O:3]1
broken N1–C2; formed C2–O3
barrier 0.80 ± 0.02 eV   ΔE -1.28 ± 0.03 eV

C#CC1C[NH+:1]1C(C)=[O:2]>>C#CC1C/[N+:1]1=C(\C)[OH:2]
broken N1–H3; formed H3–O2
barrier 1.81 ± 0.03 eV   ΔE +0.07 ± 0.02 eV

C#C[CH:3]1[CH2:1][NH+:2]1C(C)=[O:4]>>C#C[C:3](=[CH2:1])/[NH+:2]=C(/C)[OH:4]
broken C1–N2, C3–H5; formed H5–O4
barrier 1.82 ± 0.02 eV   ΔE -1.00 ± 0.02 eV

C#CC1C[NH+]1C([CH3:1])=[O:2]>>C#CC1C[NH+]1C(=[CH2:1])[OH:2]
broken C1–H3; formed O2–H3
barrier 3.37 ± 0.03 eV   ΔE +0.56 ± 0.02 eV

C#C/[C:1](C[CH3:2])=C(\C)C(N)=[NH:3]>>C#C[C:1]1(C(C)=C(N)[NH2:3])C[CH2:2]1
broken C2–H4; formed C1–C2, N3–H4
barrier 2.94 ± 0.09 eV   ΔE +0.80 ± 0.03 eV

C#C/[C:1](C[CH3:2])=[C:3](\C)C(=N)N>>C#C[C:1]1([CH:3](C)C(=N)N)C[CH2:2]1
broken C2–H4; formed C1–C2, C3–H4
barrier 3.55 ± 0.09 eV   ΔE +0.41 ± 0.03 eV